Lowest calculated barriers found (gas phase, no zero-point energy; reactants and products apart; closed-shell steps only; ±0.02 eV)

From C=C(N)CPC.CB1C/C1=C/Br

| product | barrier (eV) | reaction energy (eV) | kind |
|---|---|---|---|
| CP/C=C(\N)C[C@H](Br)[C@@H]1CB1C | 0.67 | -1.46 | addition |

From CNC(N)CON

| product | barrier (eV) | reaction energy (eV) | kind |
|---|---|---|---|
| CN.N=CCON | 2.32 | 0.86 | loss of methylamine |
| CNC(N)C=O.N | 3.29 | -1.33 | loss of ammonia |
| CN/C=C/ON.N | 3.31 | 0.75 | loss of ammonia |

From NC(O)C1(O)CC1

| product | barrier (eV) | reaction energy (eV) | kind |
|---|---|---|---|
| N.O=CC1(O)CC1 | 1.67 | 0.41 | loss of ammonia |
| N=CC1(O)CC1.O | 2.50 | 0.51 | loss of water |
| CCC(=O)C(N)O | 3.02 | -0.92 |  |
| NC(O)C1=CC1.O | 3.72 | 1.83 | loss of water |